Calculated relative energies of isomers, kJ/mol (electronic energies, gas phase; best shapes found; ±2 kJ/mol)

CNC(C)C(=N)N < CCNCC(=N)N < C=CC(N)(N)CN < CC1NCC1(N)N < C[C-]1NCC1(N)[NH3+]
0, 3, 52, 73, 389

CC/N=C/C=C=C=O < CCNC=C=C=C=O < C/C=[NH+]\C=C=C=C[O-]
0, 57, 86

CC(BN=C=O)=C=NSN < C=C=C=N[S+](N)[BH2-]N=C=O < C=C=C[N-][S+](N)/[BH-]=N\C#[O+] < N[S+]1[BH2-]N=C2OCC#CN21
0, 186, 218, 408

CC#CSC(C)C(=O)OC < CC#CSC(C)C(=O)CO < CC#CS[C@@H](C)[C@]1(O)CO1
0, 35, 112